Isomers, calculated energies in kJ/mol (gas phase, no zero-point energy; best shapes found; machine-learned potential, ±3 kJ/mol)

C=C1C(=O)OCC1(C)F  0
CC1=C(C(=O)F)COC1  14
C=C(C=O)C(C)(F)C=O  91
CC1(F)COCC1=C=O  102
O=C[C@@]12COC[C@]1(F)C2  134
C=C(F)COCC#CO  319

NP1CCCN1C(=O)Cl  0
NP(Cl)CCCN=C=O  12
C=CCP(N)/N=C(\O)Cl  117
N=PCCCNC(=O)Cl  133

C=C(C=S)/C=C(\C)CC  0
CC/C(C)=C1\C\C1=C/S  112
CC/C(C)=C(\C)C1=CS1  119
C=C(CC)C1=C(CS)C1  131

CC#CCC/N=C/C  0
C=C=C(C)C(C)N=C  22
C=C1CN2[C@@H](C)[C@]12C  33